Calculated relative energies of isomers, kJ/mol (gas phase, electronic energies; best shapes found)

CN(C)OCCC(C)(C)C < CON(C)CCC(C)(C)C < CC(C)(C)CC[N+](C)(C)[O-] < CC(C)(C)C[CH-][N+](C)(C)O
0, 3 ± 3, 41 ± 3, 207 ± 3

CC(F)C(=O)CF < C/C(F)=C(\O)CF ≈ CC(F)/C(O)=C\F < O[C@@]1(CF)C[C@@H]1F
0, 41 ± 2, 41 ± 2, 85 ± 2

C=C/C(C)=C(/CC)CO < C=C/C(C)=C(\CC)CO < CC[C@@]12CO[C@@H](C1)[C@H]2C < CCC1(CO)CC=C1C < CC[C@@]12CC[C@]1(C)OC2
0, 3 ± 2, 18 ± 2, 26 ± 2, 40 ± 2

C=C(C)C(=N)P < CC(C)=C=NP < CC1=C(NP)C1 < CC1C/C1=[NH+]/[PH-]
0, 27 ± 2, 127 ± 2, 157 ± 2

CC#C/C=C(\C)CCBr < CCC#C/C(C)=C/CBr < CC=C=C=C(C)CCBr < CCC#C[C@@]1(C)C[C@@H]1Br < CC1=C=C(C(C)Br)CC1
0, 11 ± 3, 45 ± 3, 55 ± 3, 131 ± 9

C[O+]1[BH2-]CNCC1=O < [BH3-][O+](C)C(=O)CN=C < [BH3-][O+](C)/C(O)=C\N=C
0, 102 ± 2, 168 ± 2

C=C1C(C#CC)OPN1N < C=C(C(=O)C#CC)N(N)P < CC#C/C([O-])=C(\C)[N+](N)=P < C=C=C=C([O-])/C(C)=[N+](\N)P < C=C(C(=O)C#CC)N([NH3+])[PH-]
0, 73 ± 3, 75 ± 3, 176 ± 3, 224 ± 3

CSN/N=C\C(=O)O < CS/N=N/CC(=O)O < CSNN=C=C(O)O
0, 8 ± 2, 206 ± 2

CC1(CO)NN=CS1 < C/C(=C/O)SCN=N < C=NNC(O)C(C)=S
0, 80 ± 2, 81 ± 2

C=C/C(C)=C1/CCC1=C < C=CC(=C)C1CCC1=C < C=CC(=C)[C@@]12CC[C@@H]1C2 < C=C1CCC1C1=CCC1
0, 20 ± 2, 44 ± 2, 58 ± 2